Isomers by computed energy, kJ/mol (gas phase, no zero-point energy; best shapes found; from a machine-learned potential)

isomer,energy
CCOS(=O)(=O)O,0
CC[OH+]S(=O)(=O)[O-],63 ± 2
CC1OS1(=O)(O)O,242 ± 2

isomer,energy
C=NC(/C=N\O)=C(O)O,0
O=N/C=C1/NCOC1O,39 ± 3
C=N/C(=C/N=O)C(O)O,91 ± 3
C=N[C@]1(/C=N\O)O[C@@H]1O,96 ± 3
C=NC(=C=NO)C(O)O,117 ± 3
O=NC1CN=C1C(O)O,118 ± 3

isomer,energy
CC1(O)CCOS(=O)(=O)O1,0
CC(=O)CCOS(=O)(=O)O,1 ± 3
CC(=O)CC[OH+]S(=O)(=O)[O-],58 ± 3
CC(=O)CC1OS1(=O)(O)O,257 ± 5

isomer,energy
CCSCC1(F)COC=N1,0
C[C@H]1C=N[C@](F)(CO)CS1,1 ± 3
[C-]#[N+]C(F)(CO)CSCC,100 ± 3

isomer,energy
C=NC(=O)C=N,0
[O-]C1=C[NH+]=NC1,60 ± 2
C=NNC=C=O,138 ± 2
O=C1CN2NC12,170 ± 2
O=C1C2CN1N2,248 ± 2

isomer,energy
C[SiH2]OS(=O)(=O)O,0
O=S(=O)(O)OC[SiH3],205 ± 2
O=S(=O)([O-])[OH+]C[SiH3],271 ± 2
O=[SH]1(O)OC[SiH2]O1,282 ± 2
O=S1(O)(O[SiH3])CO1,359 ± 3

isomer,energy
C=C/N=C(O)/C(Cl)=N\C,0
C=C/N=C1\ON(C)C1Cl,176 ± 3
C=CN=C=C(Cl)N(C)O,247 ± 3

isomer,energy
CC(C)C1(F)CC(=S)C1,0
C=C(S)/C=C(/F)C(C)C,6 ± 3
CC(C)C1(F)C=C(S)C1,22 ± 3

isomer,energy
NC(Br)C=C=C=S,0
N[C@H]1C(=C=S)[C@@H]1Br,49 ± 2
NC1C(=S)/C1=C\Br,85 ± 2
N[C@H]1SC#C[C@@H]1Br,192 ± 2
N[C@H]1C#CS[C@@H]1Br,202 ± 2

isomer,energy
CC(C)C(=S)NO,0
CC(C)/C(S)=N\O,23 ± 2
CC(C)=C(S)NO,77 ± 2
CC(C)C(S)N=O,95 ± 2